Isomers by computed energy, kJ/mol (electronic energies, gas phase; best shapes found; machine-learned potential)

isomer,energy
C=C(CO)NC=C=CC=O,0
C=C(CO)NC#CCC=O,29 ± 3
C=C(CO)N=C=C=CCO,80 ± 3
C=C(CO)NC#CC1CO1,121 ± 3
OCC1=[NH+][C-]=C(C2CO2)C1,162 ± 3

isomer,energy
CC1CCCOC1=O,0
COC1=CCCCO1,126 ± 1
C=COC(C=C)OC,232 ± 1

isomer,energy
CC[C@@H](F)[C@](F)(Cl)CS,0
CC[C@@](F)(CS)[C@@H](F)Cl,10 ± 3
CC[C@@H](F)C[C@@](F)(S)Cl,13 ± 3

isomer,energy
C=C(C)/N=C(/F)C(C)C,0
CC1=NC(F)(C(C)C)C1,16 ± 3
C=C1CC(F)(C(C)C)N1,31 ± 3